Calculated relative energies of isomers, kJ/mol (electronic energies, gas phase; best shapes found; machine-learned potential, ±3 kJ/mol)

isomer,energy
O=C(/C=C(\O)CCO)C(F)F,0
O=C(CCO)CC(=O)C(F)F,9
O=C(C/C(O)=C\CO)C(F)F,61
O=C(CCO)CC(O)=C(F)F,72
OCCC1(O)CC(=C(F)F)O1,138